[1,6] hydrogen shift, calculated reaction energy and barrier (electronic energies, gas phase; closed-shell steps only; from a machine-learned potential)

reaction energy, barrier in kcal/mol
CN(S)C1CC(=N)C1=S | CN([S-])C1CC(=[NH2+])C1=S | +5.8 ± 2.1 | 38.8 ± 0.6
COC1C=NC(SC#N)=C1 | COC1=C/C(=[S+]/[C-]=N)N=C1 | +30.4 ± 0.7 | 39.6 ± 0.7
CP(C#N)/C=C(\Br)CN | CP(=C=N)=C/C(Br)=C/N | +49.8 ± 0.6 | 52.1 ± 0.6
C=C(O)C#CSNC | C/N=[S+]/[C-]=C=C(C)O | +27.1 ± 0.6 | 56.2 ± 0.6
C/C=N/C(=C\C)NPC | C=[PH]=[NH+]/C(=C/C)[N-]CC | +57.7 ± 2.1 | 64.6 ± 2.1
OC=C=C=COCCl | OCC#C[CH-]/[O+]=C/Cl | +36.8 ± 2.1 | 80.7 ± 2.1
CC=C=C=C=O | C=CC#C[C]O | +46.8 ± 0.3 | 89.7 ± 0.3